Computed reactions and their energies (gas phase, no zero-point energy; reactants and products apart; closed-shell steps only; from a machine-learned potential, ±0.8 kcal/mol)

reactant: N#CSB1SS1.PC=C=C1NN1
product: B1SS1.S=C=NPC=C=C1NN1
reaction energy: 1 kcal/mol

reactant: N#CSB1SS1.PC=C=C1NN1
product: C(=CP/N=C/SB1SS1)=C1NN1
reaction energy: -19 kcal/mol